Isomers by computed energy, kJ/mol (gas phase, no zero-point energy; best shapes found; machine-learned potential, ±2 kJ/mol)

CS/C(N)=C1\CC(C)=N1 < CSC(=N)C1=NC1(C)C < C=C(C)N=C=C(N)SC
0, 37, 49

CCC1=CC=NC1 < C1=NCC2(C1)CC2 < [C]1CC2(CC2)CN1
0, 63, 202